Easiest reactions found, calculated (gas phase, no zero-point energy; relative to separate molecules; ±0.02 eV)

# COOCC(N)=O.F
* COOCC(N)(O)F, energy change 0.11 eV; barrier 1.22 eV